Isomers by computed energy, kcal/mol (gas phase, electronic energies; best shapes found)

| isomer | energy |
|---|---|
| CC1=CSC(C)N1 | 0.0 |
| CC(=N)/C(C)=C\S | 6.5 ± 0.5 |
| C=CC(C)(N)C=S | 19.0 ± 0.5 |
| C[C@@H]1N[C@@]1(C)C=S | 22.0 ± 0.5 |
| C[C@@H]1[NH2+][C@@]1(C)[C-]=S | 81.4 ± 0.5 |

| isomer | energy |
|---|---|
| C=CC(C)(C=C)C(C)=O | 0.0 |
| C=C1OCC1/C(C)=C\C | 16.6 ± 0.4 |
| C=C[C@]1(C)C(=C)[C@H]1CO | 30.9 ± 0.4 |
| C=C[C@@]1(C)[C@@H]2CO[C@@]21C | 31.2 ± 0.4 |

| isomer | energy |
|---|---|
| C#CCC(=C/O)/C(Cl)=[N+](\[O-])Br | 0.0 |
| C#CCC1(/C(Cl)=[N+](\[O-])Br)CO1 | 21.3 ± 0.8 |
| C#CCC1=C(Cl)N(Br)OOC1 | 47.2 ± 0.8 |

| isomer | energy |
|---|---|
| C=C(C)B(S)OC | 0.0 |
| C=C(C)SBOC | 11.6 ± 0.5 |
| COB(C)C(C)=S | 15.3 ± 0.5 |
| COBCC(C)=S | 22.5 ± 0.5 |
| C=C(S)CBOC | 27.9 ± 0.5 |
| COB1CC1(C)S | 42.5 ± 0.5 |
| C=[B-](OC)C(C)=[SH+] | 55.5 ± 2.1 |

| isomer | energy |
|---|---|
| CC(=O)OC(C)P(C)C | 0.0 |
| CC(=O)CC=P(C)(C)O | 6.8 ± 0.6 |
| CC(=O)CC(O)P(C)C | 10.1 ± 0.6 |
| C/C(O)=C\C(O)P(C)C | 24.0 ± 0.6 |

| isomer | energy |
|---|---|
| CN(C)CC(=O)CCO | 0.0 |
| CN(C)C/C(O)=C/CO | 11.5 ± 0.6 |
| CN(C)/C=C(/O)CCO | 12.4 ± 0.6 |

| isomer | energy |
|---|---|
| C[C@@H]1[C@@H](Cl)ONC1(C)C | 0.0 |
| C[C@@H]1ONC(C)(C)[C@H]1Cl | 1.4 ± 0.6 |
| C/C(=C\Cl)C(C)(C)NO | 14.5 ± 0.6 |
| C=C(C)[C@H](C)[C@@H](Cl)ON | 17.7 ± 0.6 |

| isomer | energy |
|---|---|
| C=CC(=N)P(C)C | 0.0 |
| CP(C)C1=CCN1 | 17.1 ± 0.5 |
| C/P=C1\[CH-]C[NH+]1C | 54.0 ± 0.5 |

| isomer | energy |
|---|---|
| CC(=O)C1(O)CN=C(C)CO1 | 0.0 |
| C=NC1(C)COC(O)=C(C)O1 | 21.6 ± 0.8 |
| C=NC(=C)COC(O)C(C)=O | 26.9 ± 0.8 |
| C=NC(C)(CO)OC(C)=C=O | 45.5 ± 0.8 |

| isomer | energy |
|---|---|
| CC(=N)C(=S)CCO | 0.0 |
| CNC1OCCC1=S | 3.8 ± 0.6 |
| CC1NOCCC1=S | 30.0 ± 0.6 |
| CC1=C([S-])CCO[NH2+]1 | 63.4 ± 0.6 |